Isomers, calculated energies in kcal/mol (gas phase, no zero-point energy; best shapes found; from a machine-learned potential, ±0.6 kcal/mol)

| isomer | energy |
|---|---|
| CC1(F)CCOCC1=O | 0 |
| COC1=C(F)CCOC1 | 25 |
| C=C/C(F)=C(\CO)OC | 37 |

| isomer | energy |
|---|---|
| C/C(O)=C\C(=O)F | 0 |
| CC(=O)/C=C(/O)F | 15 |
| CC(O)=C=C(O)F | 44 |

| isomer | energy |
|---|---|
| ClBCCC/C=C\Cl | 0 |
| ClC(Cl)C1CBCC1 | 14 |
| B[C@H]1CC[C@H](Cl)[C@@H]1Cl | 23 |
| B[C@H]1CC[C@@H]1C(Cl)Cl | 44 |

| isomer | energy |
|---|---|
| C[SiH2][C@H]1C=NC[C@H]1Br | 0 |
| C=C(Br)/C(=C/N)[SiH2]C | 9 |
| C[SiH2]C1C=C(Br)CN1 | 12 |
| C=C(Br)C(C=N)[SiH2]C | 14 |